Calculated barriers (electronic energies, gas phase; relative to separate molecules; closed-shell steps only; machine-learned potential)

**CC(=O)OC(=O)CB(O)O.N**

| product | barrier (eV) | kind |
|---|---|---|
| CC(=O)OC(N)(O)CB(O)O | 1.62 ± 0.03 | addition |

**C#N.CC(=O)OC(=O)CS**

| product | barrier (eV) | kind |
|---|---|---|
| CC(=O)O/C(=C\S)OC=N | 1.80 ± 0.03 | addition |
| C=C(OC=N)OC(=O)CS | 1.88 ± 0.03 | addition |

**BC.CCCF**

| product | barrier (eV) | kind |
|---|---|---|
| CBC(C)CF.[H][H] | 1.02 ± 0.02 |  |
| CBC(F)CC.[H][H] | 1.13 ± 0.02 |  |
| CBCCCF.[H][H] | 1.15 ± 0.02 |  |
| BC(C)CF.C | 1.38 ± 0.02 |  |
| CBF.CCC | 1.70 ± 0.02 |  |

**CCN(C=N)OC**

| product | barrier (eV) | kind |
|---|---|---|
| C=O.CC/N=C/N | 1.77 ± 0.02 | loss of formaldehyde |
| C=O.CC/N=C\N | 1.89 ± 0.02 | loss of formaldehyde |
| C=C.CO/N=C/N | 2.22 ± 0.02 | loss of ethylene |
| CCN/C=N/OC | 3.09 ± 0.02 | [1,3] shift of a group |

**Bn1cc[nH]os1.C=C1CNP1**

| product | barrier (eV) | kind |
|---|---|---|
| CC1(Bn2cc[nH]os2)CNP1 | 0.41 ± 0.04 | addition |
| BN1SON=C[C@H]1[C@]1(C)CNP1 | 1.21 ± 0.04 | addition |
| BN1SON=C[C@H]1C[C@H]1CNP1 | 1.44 ± 0.04 | addition |

**CC1CON=C(Br)O1**

| product | barrier (eV) | kind |
|---|---|---|
| C=CCONC(=O)Br | 2.24 ± 0.03 |  |
| C=CC.O=NC(=O)Br | 2.37 ± 0.02 | retro-[4+2] cycloaddition |
| CC(C=O)OC(=N)Br | 2.42 ± 0.09 |  |
| C=CCO/N=C(\O)Br | 2.68 ± 0.02 |  |
| C/C=C/ONC(=O)Br | 2.80 ± 0.02 |  |
| C/C=C\ONC(=O)Br | 2.85 ± 0.03 |  |
| C=C(C)OC(Br)N=O | 3.89 ± 0.03 |  |
| CCC1ON=C(Br)O1 | 3.98 ± 0.03 |  |